Easiest computed reactions found for SC1CS1, by partner (gas phase, electronic energies; relative to separate molecules; products apart, ions in contact; machine-learned potential)

| partner | products | barrier (kcal/mol) | reaction energy (kcal/mol) |
|---|---|---|---|
| nitrone | CN(O)CSC1CS1 | 4.8 ± 0.6 | -21.5 ± 0.6 |
| ozone | O=[S+]C1CS1.[O-]O | 10.7 ± 0.5 | -48.2 ± 2.1 |
| N,N-dimethylvinylamine | C[C@H](S[C@@H]1CS1)N(C)C | 17.1 ± 0.7 | -22.1 ± 0.6 |
| hydroxyborane | C=CS.OBS | 23.7 ± 0.4 | -27.5 ± 0.4 |
| boron trifluoride | F[B-](F)(F)SCC=[SH+] | 26.4 ± 0.7 | 25.2 ± 0.7 |
| phosphaethene | CPSC1CS1 | 27.6 ± 0.4 | -40.8 ± 0.4 |
| hydrogen chloride | SCC(S)Cl | 28.8 ± 0.3 | -16.1 ± 0.3 |
| methylborane | C[BH2-]C(=[SH+])CS | 29.2 ± 0.4 | -1.3 ± 0.4 |